Computed reactions and barriers (gas phase, electronic energies; reactants and products apart; closed-shell steps only; from a machine-learned potential)

CS[CH:2](C(=O)O)[NH:1][N:3](C)C → CS[C:2](C(=O)O)=[NH:1].C[NH:3]C (loss of dimethylamine): broken N1–N3, C2–H4; formed N3–H4; Ea = 45.7 ± 0.7 kcal/mol, ΔE -7.4 ± 0.7 kcal/mol

CN(C)[NH:1][CH:2](C(=O)O)[S:3]C → CN(C)/[N:1]=[CH:2]/C(=O)O.C[SH:3] (loss of methanethiol): broken N1–H4, C2–S3; formed S3–H4; Ea = 52.4 ± 2.1 kcal/mol, ΔE +10.8 ± 0.7 kcal/mol

CN(C)[NH:1][CH:2](C(=O)O)[S:3]C → CN(C)/[N:1]=[CH:2]\C(=O)O.C[SH:3] (loss of methanethiol): broken N1–H4, C2–S3; formed S3–H4; Ea = 56.2 ± 2.1 kcal/mol, ΔE +20.5 ± 0.7 kcal/mol

CS[CH:2]([NH:1][N:4](C)C)[C:3](=O)O → CS[CH:2]=[NH:1].C[N:4](C)[C:3](=O)O (fragmentation): broken N1–N4, C2–C3; formed C3–N4; Ea = 66.0 ± 0.7 kcal/mol, ΔE -19.7 ± 0.7 kcal/mol

CSC(NN(C)[CH3:3])[C:1](O)=[O:2] → CSC1NN(C)[CH2:3][C:1]1(O)[OH:2] (rearrangement): broken C3–H4; formed C1–C3, O2–H4; Ea = 84.6 ± 0.7 kcal/mol, ΔE +7.0 ± 0.7 kcal/mol


O=[CH:1][S:2]C#[C:3]Br → Br[CH:3]=C=[S:2].[O+]#[C-:1] (loss of carbon monoxide): broken C1–S2, C1–H4; formed C3–H4; Ea = 30.1 ± 0.5 kcal/mol, ΔE -13.4 ± 0.4 kcal/mol

O=[CH:1][S:2]C#CBr → BrC#C[SH:2].[O+]#[C-:1] (loss of carbon monoxide): broken C1–S2, C1–H3; formed S2–H3; Ea = 50.0 ± 0.5 kcal/mol, ΔE +3.7 ± 0.4 kcal/mol

BrC#[C:3][S:2]C=[O:1] → BrC#[C:3][O:1]C=[S:2] ([1,3] shift of a group): broken S2–C3; formed O1–C3; Ea = 57.6 ± 0.5 kcal/mol, ΔE +23.1 ± 0.4 kcal/mol


NCCC(Br)[C:3]([CH2:2]C#[CH:1])=[NH:4] → C(=[CH2:1])=[CH2:2].NCCC(Br)[C:3]#[N:4] (fragmentation): broken C2–C3, N4–H5; formed C1–H5; Ea = 46.1 ± 0.7 kcal/mol, ΔE +9.5 ± 0.7 kcal/mol

N=C(C[C:2]#[CH:1])C(Br)[CH2:3]CN → N=C1C[C:2](=[CH2:1])[C@@H:3](CN)[C@@H]1Br (rearrangement): broken C3–H4; formed C1–H4, C2–C3; Ea = 79.0 ± 2.2 kcal/mol, ΔE -29.9 ± 0.7 kcal/mol

NCCC(Br)C(C[C:2]#[CH:1])=[NH:3] → NCCC(Br)C1=[N:3][C:2](=[CH2:1])C1 (rearrangement): broken N3–H4; formed C1–H4, C2–N3; Ea = 91.0 ± 0.8 kcal/mol, ΔE -5.6 ± 0.7 kcal/mol

C#C[CH2:1][C:2](C(Br)CCN)=[NH:3] → C#C[CH3:1].NCCC(Br)[C:2]#[N:3] (fragmentation): broken C1–C2, N3–H4; formed C1–H4; Ea = 99.3 ± 0.7 kcal/mol, ΔE +8.1 ± 0.7 kcal/mol


CCC1=C(Br)[O:2][O:1]1 → CCC(C(Br)=[O:2])=[O:1] (ring opening): broken O1–O2; Ea = 11.4 ± 2.1 kcal/mol, ΔE -96.3 ± 0.5 kcal/mol


N[CH:1](C#[N:4])[C:2](=O)[OH:3] → N[CH:1]=C=[NH:4].O=[C:2]=[O:3] (loss of carbon dioxide): broken C1–C2, O3–H5; formed N4–H5; Ea = 49.8 ± 0.5 kcal/mol, ΔE +19.6 ± 0.5 kcal/mol

O=C(O)[CH:2]([NH2:1])[C:3]#[N:4] → O=C(O)[CH:2]=[NH:1].[C-:3]#[NH+:4] (fragmentation): broken N1–H5, C2–C3; formed N4–H5; Ea = 63.5 ± 0.5 kcal/mol, ΔE +36.7 ± 0.5 kcal/mol

N#C[CH:1](N)C(O)=[O:2] → N#C[C:1](N)=C(O)[OH:2] ([1,3] hydrogen shift): broken C1–H3; formed O2–H3; Ea = 68.3 ± 0.5 kcal/mol, ΔE +11.6 ± 0.5 kcal/mol

N#C[CH:1](N)[C:2](=O)[OH:3] → N#C[C:1](N)=[C:2]=O.[OH2:3] (loss of water): broken C1–H4, C2–O3; formed O3–H4; Ea = 75.3 ± 0.5 kcal/mol, ΔE +37.8 ± 0.5 kcal/mol

N#C[CH:2]([NH2:1])[C:3](=O)[OH:4] → N#C[CH:2]=[NH:1].[O+]#[C-:3].[OH2:4] (fragmentation): broken N1–H5, C2–C3, C3–O4; formed O4–H5; Ea = 75.5 ± 0.5 kcal/mol, ΔE +32.8 ± 0.5 kcal/mol

N#C[CH:1](N)[C:2](=O)[OH:3] → N#C[CH2:1]N.O=[C:2]=[O:3] (loss of carbon dioxide): broken C1–C2, O3–H4; formed C1–H4; Ea = 77.8 ± 0.5 kcal/mol, ΔE -9.2 ± 0.5 kcal/mol


C1=[CH:3]C[CH:4]=C1.O=C1C(C2CC2)=CC(=O)[CH:2]=[CH:1]1 → O=C1C(C2CC2)=CC(=O)[C@@H:2]2[C@H:1]1[C@H:3]1C=C[C@@H:4]2C1 ([4+2] cycloaddition): formed C1–C3, C2–C4; Ea = 12.9 ± 0.7 kcal/mol, ΔE -24.3 ± 0.7 kcal/mol

C1=[CH:3]C[CH:4]=C1.O=C1C=CC(=O)[C:2](C2CC2)=[CH:1]1 → O=C1C=CC(=O)[C@@:2]2(C3CC3)[C@@H:1]1[C@H:4]1C=C[C@@H:3]2C1 ([4+2] cycloaddition): formed C1–C4, C2–C3; Ea = 13.3 ± 0.7 kcal/mol, ΔE -20.9 ± 0.6 kcal/mol

C1=[CH:3]C[CH:4]=C1.O=C1C=C[C:2](=[O:1])C(C2CC2)=C1 → O=C1C=C[C@@:2]2(C(C3CC3)=C1)[O:1][C@H:3]1C=C[C@@H:4]2C1 ([4+2] cycloaddition): formed O1–C3, C2–C4; Ea = 24.8 ± 0.7 kcal/mol, ΔE -1.5 ± 0.7 kcal/mol

C1=C[CH:4]=C[CH2:3]1.O=C1C(C2CC2)=CC(=O)[CH:2]=[CH:1]1 → O=C1C(C2CC2)=CC(=O)[CH:2]([CH:4]2C=C[CH:3]=C2)[CH2:1]1 (addition): broken C3–H5; formed C1–H5, C2–C4; Ea = 27.6 ± 0.6 kcal/mol, ΔE -20.4 ± 0.6 kcal/mol